Computed reactions, easiest found (electronic energies, gas phase; products apart; closed-shell steps only; from a machine-learned potential, ±3 kJ/mol)

Reactant: CC(S)(CF)N1C(=O)C1=O
Product: CC(S)(CF)N=C=O.[C-]#[O+]
Barrier: 31 kJ/mol
Reaction energy: -126 kJ/mol

Reactant: CC(S)(CF)N1C(=O)C1=O
Product: CC(=S)CF.O=C1N=C1O
Barrier: 151 kJ/mol
Reaction energy: 111 kJ/mol

Reactant: CC(S)(CF)N1C(=O)C1=O
Product: C=C(S)CF.O=C1N=C1O
Barrier: 218 kJ/mol
Reaction energy: 128 kJ/mol

Reactant: CC(S)(CF)N1C(=O)C1=O
Product: CC(=S)CF.O=C1NC1=O
Barrier: 222 kJ/mol
Reaction energy: 88 kJ/mol

---

Reactant: CC(CO)CC(=C=O)N=O
Product: C[C@H]1COC(=O)[C@@H](N=O)C1
Barrier: 195 kJ/mol
Reaction energy: -83 kJ/mol

Reactant: CC(CO)CC(=C=O)N=O
Product: C[C@H]1COC(=O)[C@H](N=O)C1
Barrier: 197 kJ/mol
Reaction energy: -83 kJ/mol

Reactant: CC(CO)CC(=C=O)N=O
Product: C=C(C)CC(=C=O)N=O.O
Barrier: 312 kJ/mol
Reaction energy: 49 kJ/mol

Reactant: CC(CO)CC(=C=O)N=O
Product: C=O.CCCC(=C=O)N=O
Barrier: 398 kJ/mol
Reaction energy: 88 kJ/mol

---

Reactant: NC1(N)CCC(Cl)C1=O
Product: N.N=C1CCC(Cl)C1=O
Barrier: 235 kJ/mol
Reaction energy: 81 kJ/mol

Reactant: NC1(N)CCC(Cl)C1=O
Product: Cl.NC1(N)CC=CC1=O
Barrier: 264 kJ/mol
Reaction energy: 52 kJ/mol

Reactant: NC1(N)CCC(Cl)C1=O
Product: NC1(N)CC(Cl)CC1=O
Barrier: 305 kJ/mol
Reaction energy: 3 kJ/mol

Reactant: NC1(N)CCC(Cl)C1=O
Product: NC1(N)CCC1(Cl)C=O
Barrier: 310 kJ/mol
Reaction energy: 88 kJ/mol

Reactant: NC1(N)CCC(Cl)C1=O
Product: NC1(N)CCC(Cl)=C1O
Barrier: 339 kJ/mol
Reaction energy: 29 kJ/mol